Calculated reactions, lowest barriers found (electronic energies, gas phase)

Reactant: CC1(C(N)=O)NO1
Product: CC(=N)OC(N)=O
Reaction energy: -224 ± 2 kJ/mol
Barrier: 167 ± 9 kJ/mol

Reactant: CC1(C(N)=O)NO1
Product: C[C@]12ON1[C@@]2(N)O
Reaction energy: 167 ± 2 kJ/mol
Barrier: 214 ± 2 kJ/mol

Reactant: CC1(C(N)=O)NO1
Product: CC1(C(=N)O)NO1
Reaction energy: 54 ± 2 kJ/mol
Barrier: 217 ± 2 kJ/mol

Reactant: CC1(C(N)=O)NO1
Product: C=C(NO)C(N)=O
Reaction energy: -16 ± 2 kJ/mol
Barrier: 270 ± 2 kJ/mol